Calculated barriers (gas phase, no zero-point energy; relative to separate molecules; closed-shell steps only; machine-learned potential)

reactant: CO[C@H]1C[C@@]1(C)Br
product: C=C(Br)CCOC
barrier: 269 ± 2 kJ/mol

reactant: CO[C@H]1C[C@@]1(C)Br
product: Br.C=C1CC1OC
barrier: 288 ± 2 kJ/mol

reactant: CO[C@H]1C[C@@]1(C)Br
product: CO/C(C)=C(/C)Br
barrier: 289 ± 2 kJ/mol

reactant: CO[C@H]1C[C@@]1(C)Br
product: Br.COC1C=C1C
barrier: 299 ± 2 kJ/mol

reactant: CO[C@H]1C[C@@]1(C)Br
product: C=[O+][CH-]C(C)(C)Br
barrier: 314 ± 2 kJ/mol

reactant: O=C1CC(O)[SiH2]N1
product: OC1=N[SiH2]C(O)C1
barrier: 202 ± 2 kJ/mol

reactant: O=C1CC(O)[SiH2]N1
product: NC(=O)CC1O[SiH2]1
barrier: 221 ± 2 kJ/mol

reactant: O=C1CC(O)[SiH2]N1
product: C=C(O)N[SiH2]C=O
barrier: 235 ± 2 kJ/mol

reactant: O=C1CC(O)[SiH2]N1
product: O.O=C1C=C[SiH2]N1
barrier: 256 ± 2 kJ/mol

reactant: O=C1CC(O)[SiH2]N1
product: OC1=CC(O)[SiH2]N1
barrier: 286 ± 2 kJ/mol

reactant: O=C1CC(O)[SiH2]N1
product: O=CCC(=O)[NH+]=[SiH-].[H][H]
barrier: 293 ± 2 kJ/mol

reactant: O=C1CC(O)[SiH2]N1
product: CC(=O)N[SiH2]C=O
barrier: 381 ± 2 kJ/mol

reactant: O=C1CC(O)[SiH2]N1
product: CC(O)[SiH2]N=C=O
barrier: 425 ± 2 kJ/mol

reactant: CC1(O)CCC=C1Cl
product: CC1=C(Cl)C=CC1.O
barrier: 273 ± 2 kJ/mol

reactant: CC1(O)CCC=C1Cl
product: CC1=CCC=C1Cl.O
barrier: 275 ± 2 kJ/mol

reactant: CC1(O)CCC=C1Cl
product: C=C1CCC=C1Cl.O
barrier: 280 ± 2 kJ/mol

reactant: CC1(O)CCC=C1Cl
product: CC1=C(Cl)C(O)CC1
barrier: 280 ± 2 kJ/mol

reactant: CC1(O)CCC=C1Cl
product: C[C@]12CCC[C@@]1(Cl)O2
barrier: 305 ± 2 kJ/mol

reactant: CC1(O)CCC=C1Cl
product: C.OC1=C(Cl)C=CC1
barrier: 316 ± 2 kJ/mol

reactant: CC1(O)CCC=C1Cl
product: CC(=O)CC/C=C/Cl
barrier: 349 ± 2 kJ/mol

reactant: CC1(O)CCC=C1Cl
product: CC/C=C(/Cl)C(C)=O
barrier: 362 ± 2 kJ/mol

reactant: CC1(O)CCC=C1Cl
product: C.O=C1CCC=C1Cl
barrier: 379 ± 2 kJ/mol

reactant: CCC(COC)C(C)(C)CO
product: C=O.CCC(C)C(C)(C)CO
barrier: 376 ± 9 kJ/mol

reactant: CCC(COC)C(C)(C)CO
product: CCC(COC)CC(C)(C)O
barrier: 409 ± 2 kJ/mol

reactant: CCC(COC)C(C)(C)CO
product: CO.COC[C@H]1[C@H](C)C1(C)C
barrier: 437 ± 9 kJ/mol

reactant: C=C1OC1(C)N.CCB(C)C
product: C=C(O[B-](C)(C)CC)C(C)=[NH2+]
barrier: 11 ± 3 kJ/mol

reactant: C[C@H]1CP[C@@H]1C
product: C.CC1C=PC1
barrier: 387 ± 9 kJ/mol

reactant: C[C@H]1CP[C@@H]1C
product: CC[C@H]1P[C@@H]1C
barrier: 408 ± 9 kJ/mol

reactant: CONC(C)(C)SC
product: COC(C)(C)NSC
barrier: 226 ± 3 kJ/mol

reactant: CONC(C)(C)SC
product: CSC(C)(C)NCO
barrier: 355 ± 9 kJ/mol

reactant: CC1[C@](C)(O)S[C@@]1(C)O
product: CC(=O)[C@@H](C)[C@](C)(O)S
barrier: 145 ± 3 kJ/mol

reactant: CC1[C@](C)(O)S[C@@]1(C)O
product: C/C=C(\C)O.CC(O)=S
barrier: 292 ± 9 kJ/mol

reactant: CC1[C@](C)(O)S[C@@]1(C)O
product: CCC(C)(O)SC(C)=O
barrier: 348 ± 3 kJ/mol

reactant: CC1[C@](C)(O)S[C@@]1(C)O
product: C.C[C@@H]1C(=O)S[C@@]1(C)O
barrier: 360 ± 3 kJ/mol

reactant: C=C([SiH3])C(C)(CO)SC
product: C=O.CS/C(C)=C(/C)[SiH3]
barrier: 188 ± 3 kJ/mol

reactant: C=C([SiH3])C(C)(CO)SC
product: C/C([SiH3])=C(\C)CO.C=S
barrier: 189 ± 3 kJ/mol

reactant: C=C([SiH3])C(C)(CO)SC
product: CS[C@]1(C)CO[C@]1(C)[SiH3]
barrier: 285 ± 3 kJ/mol

reactant: C=C([SiH3])C(C)(CO)SC
product: CS[C@]1(C)[C@@H](O)[C@@]1(C)[SiH3]
barrier: 286 ± 3 kJ/mol

reactant: C=C([SiH3])C(C)(CO)SC
product: CS[C@]1(C)COC[C@H]1[SiH3]
barrier: 289 ± 3 kJ/mol

reactant: C=C([SiH3])C(C)(CO)SC
product: C[C@]1(CO)SCC[C@@H]1[SiH3]
barrier: 359 ± 3 kJ/mol

reactant: C=C([SiH3])C(C)(CO)SC
product: C=C([SiH3])C(C)SC.C=O
barrier: 384 ± 3 kJ/mol

reactant: OCCN=C=S
product: SC1=NCCO1
barrier: 195 ± 2 kJ/mol

reactant: OCCN=C=S
product: C=CO.N#CS
barrier: 216 ± 2 kJ/mol

reactant: OCCN=C=S
product: C=CN=C=S.O
barrier: 293 ± 2 kJ/mol

reactant: OCCN=C=S
product: C=NC=S.C=O
barrier: 296 ± 2 kJ/mol

reactant: OCCN=C=S
product: S=C1NCCO1
barrier: 318 ± 2 kJ/mol

reactant: OCCN=C=S
product: OC/C=N/C=S
barrier: 342 ± 2 kJ/mol

reactant: C#CCN=C=S
product: C=C=CSC#N
barrier: 123 ± 2 kJ/mol

reactant: C#CCN=C=S
product: N#CSC1=CC1
barrier: 267 ± 2 kJ/mol

reactant: C#CCN=C=S
product: C1=C2CN=C2S1
barrier: 345 ± 2 kJ/mol

reactant: S=C=NCc1cccs1
product: C=C1SC=CC1SC#N
barrier: 134 ± 3 kJ/mol

reactant: S=C=NCc1cccs1
product: C=C1C=CC(SC#N)S1
barrier: 199 ± 9 kJ/mol

reactant: S=C=NCc1cccs1
product: S[C]/N=C\c1cccs1
barrier: 295 ± 3 kJ/mol

reactant: S=C=NCc1cccs1
product: S=C1N=C[C@H]2SC=C[C@H]12
barrier: 325 ± 3 kJ/mol

reactant: S=C=NCc1cccs1
product: S=C1N=C[C@H]2SC=C[C@@H]12
barrier: 334 ± 3 kJ/mol